Loss of ethylene, calculated barrier and reaction energy (electronic energies, gas phase; products apart; closed-shell steps only; ±0.7 kcal/mol)

(barrier, reaction energy; kcal/mol)
CCNC#CCCP>>C=C.N=C=CCCP  50  10
C=C(O)N(CC)C(=C)F>>C=C.C=C(F)/N=C(/C)O  52  5
CCN1CSCC(C)C1=S>>C=C.CC1CSCN=C1S  56  34
CCO[C@@H](SC#N)[C@H](O)N=O>>C=C.N#CS[C@H](O)[C@H](O)N=O  71  20
CCSCSNC>>C=C.CNSCS  78  27
CCN1CSCC(C)C1=S>>C=C.CC1CSCNC1=S  86  25